Computed reactions, easiest found (electronic energies, gas phase; relative to the pair in contact; products in contact; from a machine-learned potential)

product, barrier, reaction energy (kcal/mol)

Reactions of COCOC(F)(F)F.[Br-]
COCBr.[O-]C(F)(F)F	15.5 ± 0.6	5.1 ± 0.7  (substitution at carbon)
C=O.CBr.[O-]C(F)(F)F	32.3 ± 0.7	8.9 ± 0.6  (loss of bromomethane)
C[O-].FC(F)(F)OCBr	61.6 ± 0.6	57.5 ± 0.7  (substitution at carbon)
COCOC(F)(F)Br.[F-]	86.8 ± 0.6	52.3 ± 0.7  (substitution at carbon)
Reactions of COCS(C)(=O)=O.[Br-]
COCBr.CS(=O)[O-]	34.3 ± 0.6	22.0 ± 0.8  (substitution at carbon)
CBr.CS(=O)(=O)C[O-]	43.0 ± 0.6	35.1 ± 0.7  (substitution at carbon)
CBr.COCS(=O)[O-]	43.8 ± 0.6	33.9 ± 0.8  (substitution at carbon)
Reactions of C#CCOC.O=[N+]=O
C#CC[O+](C)[O-].N#[O+]	33.4 ± 0.6	27.4 ± 0.6  (substitution at oxygen)
Reactions of C=[O+]C.COCC(F)F
C=O.C[O+](C)CC(F)F	46.8 ± 0.6	-0.6 ± 0.6  (substitution at carbon)
Reactions of C=CCOC.O=[N+]=O
C=[O+]CC(C)[N+](=O)[O-]	23.4 ± 0.6	-36.7 ± 0.6  (addition)
C=C(C)O[N+](=O)OC	40.0 ± 0.6	-5.4 ± 0.6
Reactions of CC#[O+].COCC(C)=O
CO[C@H]1[O+]=C(C)O[C@H]1C	17.7 ± 0.4	-21.4 ± 0.4
C=C(O)/[O+]=C(/C)COC	87.7 ± 0.4	26.1 ± 0.4  (addition)
Reactions of C=C[O-].COCC1CO1
C=COCC([O-])COC	15.0 ± 0.4	-5.1 ± 0.4
C=COC(C[O-])COC	21.3 ± 0.4	-1.8 ± 0.4
C=CO.CO/C=C/C[O-]	25.6 ± 0.4	9.6 ± 0.4
C=C([O-])COC.C=CO	57.1 ± 2.0	-19.5 ± 0.4
Reactions of COC[Si](C)(C)C.O=[N+]=O
CC[Si](C)(C)O[N+](=O)OC	22.8 ± 0.7	-42.4 ± 0.7
CO[N+](=O)OC[Si](C)(C)C	46.2 ± 0.7	-6.9 ± 0.7